Easiest reactions found, calculated (electronic energies, gas phase)

reaction, reaction energy, barrier (kcal/mol)
C[C@@]12CCNC1=C=N[C@H]2Br >> C[C@@]12CCN=C1C=N[C@H]2Br  -55.9 ± 0.7  35.4 ± 0.7
C[C@@]12CCNC1=C=N[C@H]2Br >> C=C1CCNC#CNC1Br  0.3 ± 0.7  58.0 ± 2.1
C[C@@]12CCNC1=C=N[C@H]2Br >> C[C@@]12CCN[C@H]1C#[N+][C-]2Br  25.0 ± 0.8  59.4 ± 0.7